Isomers, calculated energies in kcal/mol (gas phase, no zero-point energy; best shapes found; from a machine-learned potential)

| isomer | energy |
|---|---|
| FC=C=NC1=[Si]2NC12 | 0.0 |
| FC#C/N=C1/C[NH+]=[Si-]1 | 8.9 ± 0.6 |
| N=CC1=[SiH]C(F)=C=N1 | 27.4 ± 2.1 |
| FC#C/N=C1/[C@H]2N[Si@@H]12 | 42.0 ± 0.6 |